Calculated reactions (electronic energies, gas phase; relative to separate molecules; ±0.04 eV)

CC=C=C[CH:1]=[S:2].NCOC(=[CH2:3])[OH:4] → CC=C=C[CH:1]([SH:2])[CH2:3]C(OCN)=[O:4] (addition): broken O4-H5; formed C1-C3, S2-H5; barrier 0.42 eV

C=C(O)OC[NH2:2].CC=[C:1]=CC=S → C=C(O)OC[NH2+:2][C:1](=C\C)/C=C/[S-] (addition): formed C1-N2; barrier 1.22 eV

C=C(OCN)[OH:3].CC=[C:1]=[CH:2]C=S → C=C(OCN)[O:3]/[C:1](=C/C)[CH2:2]C=S (addition): broken O3-H4; formed C1-O3, C2-H4; barrier 2.22 eV